Calculated reactions, lowest barriers found (gas phase, electronic energies; closed-shell steps only; from a machine-learned potential)

C=C=C/C=C(\C)[SiH3]

| product | reaction energy (kcal/mol) | barrier (kcal/mol) |
|---|---|---|
| C=C/C=C\C(=C)[SiH3] | -10.1 ± 0.5 | 30.4 ± 0.5 |
| C#C/C=C\C(C)[SiH3] | 2.6 ± 0.5 | 53.5 ± 0.5 |
| C=C([SiH3])C1C=C1C | 20.1 ± 0.5 | 55.4 ± 0.5 |
| C=C=C/C=C\C[SiH3] | 0.6 ± 0.5 | 69.5 ± 0.5 |


C#C[C@@H]1CC[C@@H](C=C)CC1

| product | reaction energy (kcal/mol) | barrier (kcal/mol) |
|---|---|---|
| C#C[C@@]12CC[C@@H](CC1)[C@H]2C | -10.9 ± 0.4 | 86.9 ± 0.6 |
| C#CC(CC)CCC=C=C | 32.2 ± 0.4 | 93.6 ± 2.0 |